Calculated relative energies of isomers, kJ/mol (gas phase, electronic energies; best shapes found; ±2 kJ/mol)

isomer,energy
C=C/C=C\C[C@@H]1C[C@H]1C(C)=O,0
CC(=O)[C@@H]1C[C@H]1/C=C\C1CC1,34
CC(=O)C(C)/C=C\C=C1CC1,50

isomer,energy
NN1C(=O)COC1=O,0
N/N=C1/COC(=O)O1,61
Nn1c(O)coc1=O,89
NN(C=O)C(=O)C=O,103
NOC1=NC(=O)OC1,134
NOC1=NC(=O)CO1,152
NNC(=O)OC=C=O,162
O=C1COC2(O)NN12,188
N=NC(=O)CO[C]O,339

isomer,energy
BOC(N)CN(C)C,0
[BH3-]OC(=[NH2+])CN(C)C,42
[BH3-][OH+]C(=N)CN(C)C,141

isomer,energy
C=C(/C=C\C)CC(=O)O,0
C=C[C@@H]1C[C@H]1CC(=O)O,31
O=C1C[C@@H]2C[C@H]2CCO1,83